Lowest calculated barriers found (gas phase, electronic energies; products apart; closed-shell steps only)

reaction, reaction energy, barrier (kcal/mol)
C[C@@H]1CS[C@@](C)(CS)[C@@H]1C>>C/C(CS)=C(/C)C(C)CS  20 ± 1  74 ± 2
C[C@@H]1CS[C@@](C)(CS)[C@@H]1C>>C=C(C)[C@@H](C)[C@@](C)(S)CS  20 ± 1  80 ± 2
C[C@@H]1CS[C@@](C)(CS)[C@@H]1C>>C=S.C[C@@H]1[C@H](C)CS[C@@H]1C  28 ± 1  81 ± 1
C[C@@H]1CS[C@@](C)(CS)[C@@H]1C>>CCC(C)CS/C(C)=C\S  17 ± 1  88 ± 2